Isomers, calculated energies in eV (gas phase, electronic energies; best shapes found)

CC(N)C#CC(N)=O < CC(N)C#CC(=N)O < CC(=[NH2+])C=C=C(N)[O-] < CC(N)=C=C=C(N)O < NC(O)=C=C1CC1N
0.00, 0.48 ± 0.02, 0.83 ± 0.03, 1.09 ± 0.02, 1.87 ± 0.02

C=C=CC/C=C/C=O < C=C=CC/C=C\C=O < C=C=CCC1C=CO1
0.00, 0.11 ± 0.01, 1.13 ± 0.01

C/C=C/C(=O)CCCC < CC/C=C(\C=O)CCC < C/C=C/C(C=O)CCC < C/C=C/C1(CCC)CO1 < CC=C=C(CO)CCC
0.00, 0.21 ± 0.02, 0.33 ± 0.02, 1.12 ± 0.02, 1.25 ± 0.02

C=C1OC(=O)OC(=S)C1C < O=C1OC(=S)[C@H]2CC[C@H]2O1 < O=COC(=S)C1CCC1=O < O[C@@]12OC(=S)[C@@H]3[C@@H](C[C@@H]31)O2 < O=C(O)OC(=S)C1C=CC1 < O=C1O/C=C/C/C=C(\S)O1
0.00, 0.26 ± 0.03, 0.62 ± 0.03, 0.67 ± 0.03, 0.75 ± 0.03, 3.18 ± 0.03

CC(C)=C1C(=O)CC1=O < C=C(C)C1(O)C=CC1=O < C=C(C)[C@]12O[C@H]1CC2=O
0.00, 0.97 ± 0.02, 1.48 ± 0.02

COC(=S)C1CCCC1 < COC1=C(C)CCCS1 < CO[C@]1(S)C=CC[C@H]1C < C=CCC(C)C(=S)OC < C=CC/C(C)=C(\S)OC
0.00, 0.46 ± 0.03, 0.61 ± 0.03, 0.63 ± 0.03, 1.36 ± 0.03